Substituent effects on [R]C1CC1, calculated (electronic energies, gas phase; closed-shell steps only; lowest routes found)

R = 4-chlorophenyl: Clc1ccc(C2CC2)cc1 → C/C=C/c1ccc(Cl)cc1

| R | barrier (kJ/mol) | reaction energy (kJ/mol) |
|---|---|---|
| 2-thienyl | 257 ± 9 | -45 ± 2 |
| formyl | 258 ± 8 | -36 ± 1 |
| 4-(trifluoromethyl)phenyl | 263 ± 9 | -38 ± 4 |
| 4-pyridyl | 264 ± 9 | -37 ± 3 |
| 4-chlorophenyl | 264 ± 9 | -39 ± 3 |
| phenyl | 265 ± 8 | -39 ± 2 |
| 4-fluorophenyl | 266 ± 9 | -40 ± 3 |
| cyano | 266 ± 9 | -36 ± 1 |
| methylthio | 279 ± 2 | -37 ± 1 |
| silyl | 280 ± 9 | -33 ± 1 |
| trimethylsilyl | 282 ± 9 | -33 ± 2 |
| chloro | 287 ± 9 | -37 ± 1 |
| dimethylphosphino | 289 ± 9 | -30 ± 2 |
| bromo | 289 ± 8 | -35 ± 1 |
| phenoxy | 295 ± 2 | -37 ± 2 |
| tert-butyl | 298 ± 8 | -34 ± 1 |